[R]CC(=O)SC: calculated barriers for 17 substituents R (gas phase, no zero-point energy; products apart; closed-shell steps only; lowest routes found)

R = dimethylamino: CSC(=O)CN(C)C → C=S.CN(C)CC=O

R,barrier / kcal/mol,reaction energy / kcal/mol
4-cyanophenyl,122.2 ± 0.9,41.0 ± 0.9
phenoxy,123.9 ± 0.9,40.8 ± 0.8
dimethylphosphino,121.8 ± 0.6,40.8 ± 0.6
methoxy,123.2 ± 0.5,40.6 ± 0.5
methoxycarbonyl,120.5 ± 0.6,39.3 ± 0.6
amino,121.8 ± 0.4,39.9 ± 0.4
benzyl,122.3 ± 0.9,40.9 ± 0.8
acetamido,121.6 ± 0.7,39.2 ± 0.6
formyl,122.5 ± 0.5,41.0 ± 0.5
fluoro,122.4 ± 0.4,40.4 ± 0.4
cyanomethyl,122.4 ± 0.6,39.8 ± 0.6
dimethylamino,123.1 ± 0.6,41.0 ± 0.6
acetoxy,122.4 ± 0.7,40.1 ± 0.6
propynyl,121.3 ± 0.6,40.1 ± 0.6
tert-butyl,121.8 ± 0.6,41.0 ± 0.6
cyclobutyl,122.3 ± 0.6,40.4 ± 0.6
isopropyl,122.3 ± 0.6,40.7 ± 0.6